Lowest calculated barriers found (gas phase, electronic energies; products apart; ±0.6 kcal/mol)

reactant: C=C/C(C)=C(O)\C=C\C
product: CC1=CCC(C)C=C1O
reaction energy: -17.5 kcal/mol
barrier: 32.0 kcal/mol

reactant: C=C/C(C)=C(O)\C=C\C
product: C=CC(C)C(=O)/C=C/C
reaction energy: -5.1 kcal/mol
barrier: 62.6 kcal/mol

reactant: NCC1=CCCC1F
product: F.NCC1=CCC=C1
reaction energy: 10.6 kcal/mol
barrier: 53.9 kcal/mol

reactant: NCC1=CCCC1F
product: C=C1C=CCC1F.N
reaction energy: 13.0 kcal/mol
barrier: 78.6 kcal/mol

reactant: NCC1=CCCC1F
product: C=CC(CN)C(=C)F
reaction energy: 19.4 kcal/mol
barrier: 90.8 kcal/mol

reactant: NCC1=CCCC1F
product: C=N.FC1C=CCC1
reaction energy: 24.2 kcal/mol
barrier: 107.8 kcal/mol

reactant: CC(C)=C(Cl)NC(C)N
product: CC(C)=C=NC(C)N.Cl
reaction energy: 21.3 kcal/mol
barrier: 33.9 kcal/mol

reactant: CC(C)=C(Cl)NC(C)N
product: CC(C)C(=N)Cl.CC=N
reaction energy: 9.0 kcal/mol
barrier: 40.5 kcal/mol

reactant: CC(C)=C(Cl)NC(C)N
product: C/C=N/C(Cl)=C(C)C.N
reaction energy: 8.4 kcal/mol
barrier: 48.8 kcal/mol

reactant: CC(C)=C(Cl)NC(C)N
product: C=CN.CC(C)C(=N)Cl
reaction energy: 12.0 kcal/mol
barrier: 50.6 kcal/mol